Loss of bromide: 5 computed examples (electronic energies, gas phase; closed-shell steps only; ±3 kJ/mol)

(barrier; kJ/mol)
- C/C=C\C1=NNSC1(C)Br → C/C=C\c1[nH+]nsc1C.[Br-]: 227
- CC[C@](NC)(OC)[C@@H](F)Br → CCC1(OC)C(F)[NH+]1C.[Br-]: 189
- C[C@H](C(=O)Br)[C@@]1(N)CN1 → CC(=C=O)C1(N)C[NH2+]1.[Br-]: 167
- CC(F)(CC#N)OP(F)Br → CC1(F)C[C]N=[P+](F)O1.[Br-]: 271
- CN(N)/C(Br)=C/O → CN1[NH2+]/C1=C/O.[Br-]: 223